[R]c1ccco1 with silane (addition): computed barriers against R (electronic energies, gas phase; relative to separate molecules; lowest routes found)

R = 2-furyl: [SiH4].c1coc(-c2ccco2)c1 → [SiH3][C@H]1C=C[C@H](c2ccco2)O1

| R | barrier (kcal/mol) | reaction energy (kcal/mol) |
|---|---|---|
| methoxy | 35.3 ± 0.6 | -11.3 ± 0.6 |
| phenoxy | 35.8 ± 0.9 | -13.8 ± 0.9 |
| tert-butyl | 36.8 ± 0.7 | -5.3 ± 0.7 |
| benzyl | 37.1 ± 0.9 | -5.5 ± 0.9 |
| ethyl | 37.3 ± 0.6 | -4.8 ± 0.6 |
| hydroxymethyl | 37.5 ± 0.6 | -7.3 ± 0.6 |
| bromo | 38.0 ± 0.5 | -15.3 ± 0.5 |
| 2-oxopropyl | 38.4 ± 0.7 | -5.7 ± 0.7 |
| cyclobutyl | 38.4 ± 0.7 | -4.8 ± 0.7 |
| mercapto | 38.5 ± 0.5 | -8.0 ± 0.5 |
| cyanomethyl | 38.8 ± 0.7 | -7.3 ± 0.6 |
| H | 39.0 ± 0.4 | -4.9 ± 0.4 |
| trifluoromethyl | 39.0 ± 0.7 | -9.8 ± 0.7 |
| fluoromethyl | 39.3 ± 0.6 | -6.1 ± 0.6 |
| 4-aminophenyl | 39.5 ± 0.9 | -1.6 ± 0.9 |
| 2-furyl | 39.6 ± 0.8 | -1.7 ± 0.8 |
| methylthio | 39.7 ± 0.6 | -7.9 ± 0.6 |
| acetyl | 39.9 ± 0.7 | -3.0 ± 0.6 |
| methoxycarbonyl | 40.2 ± 0.7 | -3.4 ± 0.7 |
| carboxy | 40.7 ± 0.6 | -3.3 ± 0.6 |
| dihydroxyboryl | 42.7 ± 0.7 | 0.1 ± 0.6 |